Computed reactions, easiest found (gas phase, no zero-point energy; products apart; ±1.4 kJ/mol)

Start: COC/C=C/C(C)C
→ C=CCC(C)C.C=O: Ea = 204 kJ/mol; ΔE = 41 kJ/mol
→ C=C=CC(C)C.CO: Ea = 336 kJ/mol; ΔE = 111 kJ/mol
→ C=CC=C(C)C.CO: Ea = 347 kJ/mol; ΔE = 43 kJ/mol

Start: [SiH3]C/C=C\CCl
→ C=C/C=C\[SiH3].Cl: Ea = 183 kJ/mol; ΔE = 65 kJ/mol